Calculated reactions, lowest barriers found (gas phase, electronic energies; relative to separate molecules; from a machine-learned potential, ±3 kJ/mol)

reaction, reaction energy, barrier (kJ/mol)
C#N.CC(=O)OC1CS1>>C=C(OC=N)OC1CS1  83  188